Lowest calculated barriers found (electronic energies, gas phase; reactants and products apart; ±0.03 eV)

{"reactant": "Br.CSC(=O)CCc1ccccc1", "reactions_ev": [{"product": "CSC(O)(Br)CCc1ccccc1", "barrier": 0.79, "reaction_energy": 0.02, "type": "addition"}, {"product": "CSC(=O)CCC1=CC(Br)CC=C1", "barrier": 1.75, "reaction_energy": 0.53, "type": "addition"}, {"product": "CSC(=O)CCC1(Br)C=CC=CC1", "barrier": 1.8, "reaction_energy": 0.58, "type": "addition"}]}

* * *

{"reactant": "Br.CSC(=O)CC1CC1", "reactions_ev": [{"product": "CSC(O)(Br)CC1CC1", "barrier": 0.88, "reaction_energy": 0.05, "type": "addition"}, {"product": "CS.O=C(Br)CC1CC1", "barrier": 0.91, "reaction_energy": 0.26}, {"product": "CSC(=O)CCCCBr", "barrier": 1.93, "reaction_energy": -1.19}, {"product": "CC1CC1.CSC(=O)Br", "barrier": 2.61, "reaction_energy": 0.13}]}

* * *

{"reactant": "Br.CSC(=O)CB(O)O", "reactions_ev": [{"product": "CSC(=O)C[B-](O)([OH2+])Br", "barrier": 0.5, "reaction_energy": -0.07, "type": "addition"}, {"product": "CS.O=C(Br)CB(O)O", "barrier": 1.0, "reaction_energy": 0.23}, {"product": "CSC(C)=O.OB(O)Br", "barrier": 1.57, "reaction_energy": -0.83}, {"product": "CB(O)O.CSC(=O)Br", "barrier": 2.67, "reaction_energy": 0.06}]}

* * *

{"reactant": "Br.C#CCC(=O)SC", "reactions_ev": [{"product": "C#CCC(O)(Br)SC", "barrier": 0.79, "reaction_energy": -0.07, "type": "addition"}, {"product": "CSC1(O)C/C1=C\\Br", "barrier": 2.0, "reaction_energy": 0.25}, {"product": "C=C(Br)CC(=O)SC", "barrier": 2.09, "reaction_energy": -1.45, "type": "addition"}]}

* * *

{"reactant": "Br.CSC(=O)CF", "reactions_ev": [{"product": "CSC(O)(Br)CF", "barrier": 0.88, "reaction_energy": -0.04, "type": "addition"}, {"product": "CS.O=C(Br)CF", "barrier": 1.02, "reaction_energy": 0.34}, {"product": "CSC(=O)CBr.F", "barrier": 2.29, "reaction_energy": -0.35}, {"product": "CF.CSC(=O)Br", "barrier": 2.91, "reaction_energy": 0.07}]}

* * *

{"reactant": "Br.CSC(=O)Cc1ccc(C)cc1", "reactions_ev": [{"product": "CSC(O)(Br)Cc1ccc(C)cc1", "barrier": 0.74, "reaction_energy": -0.02, "type": "addition"}, {"product": "CS.Cc1ccc(CC(=O)Br)cc1", "barrier": 0.9, "reaction_energy": 0.28}]}